Easiest reactions found, calculated (electronic energies, gas phase; reactants and products apart; closed-shell steps only)

# C=N/C=C(\C)N.CCC(P)N=O

| product | reaction energy (eV) | barrier (eV) |
|---|---|---|
| CC[C@@H](N=O)P[C@@](C)(N)/C=N/C | -0.79 ± 0.04 | 1.56 ± 0.09 |

# CC1(O)C(=N)C1=C=N

| product | reaction energy (eV) | barrier (eV) |
|---|---|---|
| CC(=O)C(N)=C=C=N | -1.52 ± 0.02 | 0.43 ± 0.02 |
| CC(=O)C(=N)C#CN | -1.29 ± 0.02 | 0.95 ± 0.03 |
| CC1(O)C(N)=C1C#N | -1.18 ± 0.02 | 1.78 ± 0.03 |

# CS(=O)(=O)C(=O)CCC(=O)CC#N

| product | reaction energy (eV) | barrier (eV) |
|---|---|---|
| CS(=O)O.N#CCC1=CCC(=O)O1 | 0.41 ± 0.04 | 1.84 ± 0.04 |
| CS(=O)(=O)C1(O)CC=C(CC#N)O1 | 0.15 ± 0.04 | 2.16 ± 0.04 |
| CS(=O)(=O)C1(O)CCC(=O)C=C=N1 | 1.21 ± 0.04 | 2.28 ± 0.04 |
| C=S(=O)(O)C(=O)CCC(=O)CC#N | 2.03 ± 0.04 | 2.83 ± 0.04 |
| CC#N.CS(=O)(=O)C(=O)CC=C=O | 1.22 ± 0.04 | 3.95 ± 0.04 |

# C#CC#C.C=P(C)(C)C

| product | reaction energy (eV) | barrier (eV) |
|---|---|---|
| C#CC1=CP(C)(C)(C)C1 | -1.15 ± 0.03 | 0.89 ± 0.03 |

# Br.C#CCC(C)=O

| product | reaction energy (eV) | barrier (eV) |
|---|---|---|
| C=C(Br)CC(C)=O | -1.36 ± 0.02 | 1.55 ± 0.02 |
| CC(=O)C/C=C/Br | -1.33 ± 0.02 | 1.84 ± 0.02 |

# CP(C)C(=O)CCC(=O)c1cccs1

| product | reaction energy (eV) | barrier (eV) |
|---|---|---|
| CP(C)C(=O)C/C=C(\O)c1cccs1 | 0.42 ± 0.04 | 3.04 ± 0.04 |